Computed activation energies (gas phase, electronic energies; ±2 kJ/mol)

C[C@:1]1(N)C(=[O:2])C[C@H:3]1[NH2:4] → C/[C:1](N)=C(\C[CH:3]=[NH:4])[OH:2] (rearrangement): broken C1–C3, N4–H5; formed O2–H5; Ea = 96 kJ/mol

C[C@]1(N)C(=O)[CH2:1][C@H:2]1N → CC(N)(C([O-])=[CH2:1])[CH:2]=[NH2+] (ring opening): broken C1–C2; Ea = 113 kJ/mol

C[C@]1(N)C(=O)[CH2:1][C@H]1[NH2:2] → C[C@]1(N)C([O-])=[CH:1][C@H]1[NH3+:2] ([1,3] hydrogen shift): broken C1–H3; formed N2–H3; Ea = 205 kJ/mol

C[C@@]1([NH2:1])[C@H](N)C[C:2]1=[O:3] → C[C@@]12[C@H](N)C[C@:2]1([OH:3])[NH:1]2 (rearrangement): broken N1–H4; formed N1–C2, O3–H4; Ea = 265 kJ/mol